Computed activation energies (gas phase, no zero-point energy; ±0.3 kcal/mol)

C#CCOOC(C)=O

| product | barrier (kcal/mol) |
|---|---|
| C#CC=O.CC(=O)O | 35.0 |
| CC1(O)C=C=COO1 | 63.9 |
| C#CCOOC(=C)O | 73.9 |